Calculated relative energies of isomers, kcal/mol (gas phase, no zero-point energy; best shapes found; machine-learned potential, ±0.6 kcal/mol)

CCC1CO/C(=C\O)C1 < CCC1C=C(CO)OC1 < CCC(/C=C\C=O)CO < CCC(C=C=CO)CO
0.0, 2.7, 5.2, 28.1

O=CN(Br)C(=O)O < O=CO/C(O)=N/Br < O=C(O)/N=C/OBr < O=C/N=C(\O)OBr
0.0, 19.2, 22.4, 25.0

C=C(C)C(C)CCOCN < C[C@H]1C[C@]1(C)[C@@H](C)OCN < C[C@H]1C[C@]1(C)CCOCN
0.0, 2.4, 6.2

CCC1=C(C)SCC1C < CCC(C(C)=S)=C(C)C < C=C(C)C(CC)C(C)=S < CC/C=C(/CC)C(C)=S < C=C=C(CC)C(C)CS < CC[C@H]1C(C)=[S+][CH-][C@@H]1C
0.0, 17.4, 17.8, 18.7, 35.0, 40.2